Isomers, calculated energies in kcal/mol (gas phase, electronic energies; best shapes found; from a machine-learned potential)

| isomer | energy |
|---|---|
| CC(C)OBNC=O | 0.0 |
| CC(CC=O)OBN | 8.0 ± 0.6 |
| CC(C)OB/N=C/O | 16.1 ± 0.6 |

| isomer | energy |
|---|---|
| CC(=O)SC[SiH3] | 0.0 |
| CC(=S)OC[SiH3] | 16.9 ± 0.4 |
| C=C(S)OC[SiH3] | 34.8 ± 0.4 |

| isomer | energy |
|---|---|
| C/C=C1\C=C(C(C)C)BO1 | 0.0 |
| CC#C/C=C(\BO)C(C)C | 23.0 ± 0.7 |
| CC#CCC1(C(C)C)BO1 | 54.2 ± 0.7 |

| isomer | energy |
|---|---|
| CC1(F)CCCOC(=S)C1 | 0.0 |
| C=C(C)CC(=S)OCCF | 17.9 ± 0.7 |
| C=C1CSC(OCCF)C1 | 18.8 ± 0.7 |
| C=C1CC(S)(OCCF)C1 | 39.3 ± 0.7 |

| isomer | energy |
|---|---|
| CS[C@]1([C@H](F)C(O)O)C=N1 | 0.0 |
| CS[C@]12CN1O[C@@H](O)[C@H]2F | 16.0 ± 0.7 |
| CS[C@]1([C@H](F)C=O)CN1O | 25.3 ± 0.7 |

| isomer | energy |
|---|---|
| CCOC(=S)C[N+](=O)[O-] | 0.0 |
| CCOC(=S)CON=O | 0.4 ± 0.6 |
| C=[N+]([O-])OC(=S)OCC | 18.5 ± 0.6 |
| C=C(OCC)SON=O | 23.0 ± 0.6 |

| isomer | energy |
|---|---|
| CPCC(=O)C(=O)F | 0.0 |
| CP1CC(=O)C1(O)F | 10.2 ± 0.6 |
| CP1C=C(O)C1(O)F | 20.7 ± 0.6 |
| C=PC(O)(F)C(=C)O | 32.3 ± 0.6 |

| isomer | energy |
|---|---|
| OCc1ccco1 | 0.0 |
| O=C/C=C\C=C\O | 9.9 ± 0.3 |
| O=C/C=C\C=C/O | 10.3 ± 0.3 |
| O/C=C1/C=CCO1 | 11.1 ± 0.3 |
| O/C=C1\C=CCO1 | 16.0 ± 0.3 |
| C=C=CC(=O)CO | 22.9 ± 0.3 |
| C1=COC2(C1)CO2 | 24.6 ± 0.3 |
| C1=CC2(CO2)OC1 | 26.2 ± 0.3 |
| O=CC=C=CCO | 29.2 ± 0.3 |
| O=CCC=C=CO | 32.2 ± 0.3 |

| isomer | energy |
|---|---|
| CC(=N)C1=NCC1CCl | 0.0 |
| C=N/C(=C/CCl)C(C)=N | 2.8 ± 0.6 |
| C/C(N)=C1\N=CC1CCl | 6.3 ± 0.6 |
| CC1=N[C@]12NC[C@H]2CCl | 25.2 ± 0.6 |

| isomer | energy |
|---|---|
| CC(=O)SCB(O)O | 0.0 |
| CC(=S)OCB(O)O | 15.5 ± 0.6 |
| CC1(S)OCB(O)O1 | 21.4 ± 0.6 |
| CC(=S)OB(O)CO | 28.3 ± 0.6 |
| C=C(S)OCB(O)O | 32.1 ± 0.6 |